Calculated reactions, lowest barriers found (gas phase, electronic energies; products apart; closed-shell steps only)

CC(N)(C=O)C(=C=S)CN
→ C[C@@]1(N)C(=C=S)CN[C@H]1O: activation energy 52.0 ± 0.7 kcal/mol, reaction energy -6.0 ± 0.7 kcal/mol
→ CC1(N)COC(=S)/C1=C\N: activation energy 55.8 ± 0.7 kcal/mol, reaction energy -32.5 ± 0.7 kcal/mol
→ C[C@@]1(C=O)N[C@@]1(C=S)CN: activation energy 56.9 ± 2.1 kcal/mol, reaction energy 5.2 ± 0.7 kcal/mol
→ C=N.CC(N)(C=O)C=C=S: activation energy 71.7 ± 0.7 kcal/mol, reaction energy 24.2 ± 0.7 kcal/mol
→ CC(=N)C=O.NCC=C=S: activation energy 74.0 ± 0.8 kcal/mol, reaction energy 18.6 ± 0.7 kcal/mol


C=NC(OC)C(=C)ON
→ C=C(/C=N/C)ON.C=O: activation energy 48.8 ± 0.6 kcal/mol, reaction energy 7.5 ± 0.6 kcal/mol
→ C=C(/C=N\C)ON.C=O: activation energy 49.6 ± 0.6 kcal/mol, reaction energy 11.9 ± 0.6 kcal/mol
→ C=C1ONCNC1OC: activation energy 50.3 ± 0.7 kcal/mol, reaction energy -12.5 ± 0.6 kcal/mol
→ C=N/C=C(/C)ON.C=O: activation energy 50.6 ± 0.6 kcal/mol, reaction energy 9.8 ± 0.6 kcal/mol
→ COC1=NCCC1ON: activation energy 72.9 ± 0.7 kcal/mol, reaction energy -30.4 ± 0.6 kcal/mol


CC(O)CSCC=N
→ C=CCSCC=N.O: activation energy 72.9 ± 0.6 kcal/mol, reaction energy 15.2 ± 0.6 kcal/mol
→ CCC=O.N=CCS: activation energy 83.8 ± 0.6 kcal/mol, reaction energy 14.1 ± 0.6 kcal/mol
→ C.N=CCSCC=O: activation energy 91.7 ± 0.6 kcal/mol, reaction energy 13.4 ± 0.6 kcal/mol
→ CC=O.CSCC=N: activation energy 91.9 ± 0.6 kcal/mol, reaction energy 14.4 ± 0.6 kcal/mol
→ C#N.CSCC(C)O: activation energy 103.7 ± 0.6 kcal/mol, reaction energy 7.9 ± 0.6 kcal/mol


O=C(/C=C(\O)CCl)CC1CC1
→ O=C(/C=C(\O)CC1CC1)CCl: activation energy 3.8 ± 0.8 kcal/mol, reaction energy -0.8 ± 0.8 kcal/mol
→ O[C@@H](/C=C1/C[C@H]2C[C@H]2O1)CCl: activation energy 98.4 ± 2.1 kcal/mol, reaction energy 16.1 ± 0.8 kcal/mol
→ CCl.O=C=CC(=O)CC1CC1: activation energy 106.3 ± 0.8 kcal/mol, reaction energy 24.0 ± 0.8 kcal/mol


CCO[C@@](C)(S)[C@H](C)CS
→ CC(=S)C(C)CS.CCO: activation energy 38.4 ± 0.7 kcal/mol, reaction energy 12.3 ± 0.7 kcal/mol
→ C=C(OCC)C(C)CS.S: activation energy 52.5 ± 0.7 kcal/mol, reaction energy 15.7 ± 0.7 kcal/mol
→ C.CCOC(=S)C(C)CS: activation energy 85.9 ± 2.1 kcal/mol, reaction energy 3.5 ± 0.7 kcal/mol


CC(C)=C1O[C@@H]2CB[C@H]1C2
→ C=CCC1BC(C)(C)C1=O: activation energy 40.4 ± 0.7 kcal/mol, reaction energy 25.3 ± 0.7 kcal/mol
→ CC1(C)C(=O)[C@H]2B[C@@H]1CC2: activation energy 52.2 ± 0.7 kcal/mol, reaction energy -5.6 ± 0.7 kcal/mol
→ CC(C)C(=O)C1BC=CC1: activation energy 70.9 ± 2.1 kcal/mol, reaction energy -8.3 ± 0.7 kcal/mol


CC=C=C1CCC[Si]1(N)SC
→ C=S.CC=C=C1CCC[SiH]1N: activation energy 69.0 ± 0.8 kcal/mol, reaction energy 53.4 ± 0.8 kcal/mol
→ C/C=C\[C@@]12CCC[Si@]1(SC)N2: activation energy 77.0 ± 0.8 kcal/mol, reaction energy 25.2 ± 0.8 kcal/mol


O=C(/C=C\O)CCl
→ O=C/C=C(\O)CCl: activation energy 4.0 ± 0.5 kcal/mol, reaction energy 0.8 ± 0.5 kcal/mol
→ O/C=C\C(O)=C/Cl: activation energy 65.3 ± 0.5 kcal/mol, reaction energy 16.1 ± 0.5 kcal/mol
→ CCl.O=C=CC=O: activation energy 65.5 ± 0.5 kcal/mol, reaction energy 24.2 ± 0.5 kcal/mol
→ O=CCC(=O)CCl: activation energy 69.6 ± 0.5 kcal/mol, reaction energy 5.0 ± 0.5 kcal/mol
→ OC=C=C(O)CCl: activation energy 78.7 ± 0.5 kcal/mol, reaction energy 35.7 ± 0.5 kcal/mol


CC(=O)OCC(=O)/C=C\O
→ CC1(O)OC=C(/C=C\O)O1: activation energy 58.9 ± 0.4 kcal/mol, reaction energy 25.2 ± 0.4 kcal/mol
→ C=C1OCC(O)(/C=C\O)O1: activation energy 67.5 ± 0.4 kcal/mol, reaction energy 30.4 ± 0.4 kcal/mol
→ COC(C)=O.O=C=CC=O: activation energy 68.4 ± 0.5 kcal/mol, reaction energy 25.8 ± 0.4 kcal/mol
→ CC(=O)O/C=C(O)\C=C/O: activation energy 70.9 ± 0.4 kcal/mol, reaction energy 17.7 ± 0.4 kcal/mol
→ C=C=O.O=C(/C=C\O)CO: activation energy 78.5 ± 0.4 kcal/mol, reaction energy 37.3 ± 0.4 kcal/mol


O=C(/C=C\O)CC1CO1
→ O=C/C=C(\O)CC1CO1: activation energy 4.3 ± 0.4 kcal/mol, reaction energy 0.7 ± 0.4 kcal/mol
→ O=C(/C=C\O)/C=C\CO: activation energy 55.4 ± 0.4 kcal/mol, reaction energy -11.9 ± 0.4 kcal/mol
→ O=CCCC(=O)/C=C\O: activation energy 61.7 ± 2.0 kcal/mol, reaction energy -23.9 ± 0.4 kcal/mol
→ CC(=O)CC(=O)/C=C\O: activation energy 62.7 ± 2.0 kcal/mol, reaction energy -28.3 ± 0.4 kcal/mol
→ O/C=C\C(O)=C/C1CO1: activation energy 65.8 ± 0.4 kcal/mol, reaction energy 15.9 ± 0.4 kcal/mol


O=C(/C=C(/O)OC(F)(F)F)CC1CC1
→ O=C(CC(=O)OC(F)(F)F)CC1CC1: activation energy 49.6 ± 1.0 kcal/mol, reaction energy -21.1 ± 1.0 kcal/mol
→ O=C(O)/C=C(/CC1CC1)OC(F)(F)F: activation energy 64.8 ± 1.0 kcal/mol, reaction energy -15.1 ± 1.0 kcal/mol
→ O/C(=C/C(O)=C\C1CC1)OC(F)(F)F: activation energy 65.9 ± 1.0 kcal/mol, reaction energy 10.5 ± 1.0 kcal/mol


CC#CC[C@@H]1C[C@H]1O
→ CC#C/C=C/CCO: activation energy 64.1 ± 0.3 kcal/mol, reaction energy -8.7 ± 0.3 kcal/mol
→ CC#CCC(C)C=O: activation energy 71.0 ± 0.3 kcal/mol, reaction energy -19.5 ± 0.3 kcal/mol
→ CC#CCCCC=O: activation energy 71.8 ± 0.3 kcal/mol, reaction energy -19.1 ± 0.3 kcal/mol
→ C=C=CC.OC1C=C1: activation energy 72.0 ± 0.3 kcal/mol, reaction energy 48.5 ± 0.3 kcal/mol
→ C=C=CC.OC1=CC1: activation energy 76.2 ± 0.3 kcal/mol, reaction energy 50.3 ± 0.3 kcal/mol
→ CC#CCC1C=C1.O: activation energy 84.2 ± 0.3 kcal/mol, reaction energy 37.7 ± 0.3 kcal/mol